Calculated reaction path (gas phase, electronic energies; machine-learned potential, ±0.6 kcal/mol)

CC(=O)C(=O)CON → C=O.CC(N)=O.[C-]#[O+]

15
reactant, positions in Å
C -0.78 0.56 2.00
C -0.08 0.93 0.73
O 0.92 1.60 0.66
C -0.75 0.47 -0.57
O -1.95 0.49 -0.66
C 0.13 0.09 -1.74
O 1.34 -0.52 -1.35
N 1.03 -1.53 -0.39
H -0.83 -0.53 2.08
H -1.81 0.93 1.96
H -0.25 0.98 2.85
H 0.41 0.98 -2.29
H -0.46 -0.57 -2.39
H 1.80 -1.47 0.26
H 1.15 -2.41 -0.88

15
transition state, 37 kcal/mol above the reactant
C -0.67 -0.04 1.80
C 0.18 0.37 0.60
O 0.74 1.51 0.57
C -0.80 0.42 -0.70
O -1.93 0.78 -0.70
C 0.11 0.15 -1.95
O 1.18 -0.60 -1.57
N 1.05 -0.73 0.21
H -1.09 -1.05 1.70
H -1.49 0.67 1.86
H -0.07 0.02 2.70
H 0.40 1.14 -2.30
H -0.54 -0.38 -2.65
H 2.04 -0.54 0.33
H 0.76 -1.69 0.34

15
product, -46 kcal/mol relative to the reactant
C -0.38 0.10 2.45
C 0.03 0.12 1.00
O -0.16 1.10 0.29
C -2.17 0.21 -1.86
O -3.00 0.16 -1.09
C 1.12 0.46 -2.57
O 1.50 -0.65 -2.28
N 0.63 -1.00 0.54
H -0.58 -0.91 2.81
H -1.25 0.72 2.59
H 0.44 0.51 3.05
H 0.69 1.13 -1.82
H 1.21 0.82 -3.61
H 0.99 -1.02 -0.41
H 0.81 -1.76 1.15

Bond lengths, start to saddle to product (Å; atoms in order): C2–C4 1.53, 1.63, 3.61; C4–C6 1.52, 1.57, 3.38; O7–N8 1.44, 1.78, 2.97; C2–N8 2.92, 1.46, 1.35